Lowest calculated barriers found (gas phase, electronic energies; reactants and products apart; closed-shell steps only)

# ClC1CC1
* C=CCCl, ΔE = -0.31 ± 0.01 eV   barrier 2.49 ± 0.09 eV
* C/C=C/Cl, ΔE = -0.38 ± 0.01 eV   barrier 2.98 ± 0.09 eV
* C=C(C)Cl, ΔE = -0.48 ± 0.01 eV   barrier 3.10 ± 0.09 eV
* C1=CC1.Cl, ΔE = 1.88 ± 0.01 eV   barrier 3.43 ± 0.01 eV  (loss of hydrogen chloride)


# F[C@H]1C[C@H]1c1ccc(Cl)cc1
* C/C(F)=C/c1ccc(Cl)cc1, ΔE = -0.71 ± 0.03 eV   barrier 2.71 ± 0.03 eV
* C=C(F)Cc1ccc(Cl)cc1, ΔE = -0.50 ± 0.03 eV   barrier 2.76 ± 0.03 eV
* C=C(CF)c1ccc(Cl)cc1, ΔE = -0.42 ± 0.03 eV   barrier 3.20 ± 0.03 eV
* F/C=C/C=C1/C=CC(Cl)=CC1, ΔE = 0.71 ± 0.03 eV   barrier 3.48 ± 0.09 eV


# NOC1CC=CCO1
* C1C[C@H]2C[C@@H](O1)ON2, ΔE = -0.53 ± 0.02 eV   barrier 2.71 ± 0.04 eV
* C1=CCOC=C1.NO, ΔE = 0.83 ± 0.02 eV   barrier 2.73 ± 0.03 eV


# C1OCC2=C1S2.NP1[C@H]2O[C@]21F
* NP12(C3OC31F)[S+]1[C-]3COCC312, ΔE = -0.75 ± 0.04 eV   barrier 0.18 ± 0.04 eV  ([2+1] cycloaddition)


# CC(=O)NC(N)C[Si](C)(C)C
* C/C(O)=N\C(N)C[Si](C)(C)C, ΔE = 0.52 ± 0.03 eV   barrier 1.93 ± 0.03 eV  ([1,3] hydrogen shift)
* C=CN.CC(=N)O[Si](C)(C)C, ΔE = 0.21 ± 0.03 eV   barrier 2.12 ± 0.04 eV
* C=C([O-])[NH2+]C(N)C[Si](C)(C)C, ΔE = 1.81 ± 0.03 eV   barrier 3.28 ± 0.03 eV  ([1,3] hydrogen shift)
* C.C[Si](C)(C)CC(N)N=C=O, ΔE = 0.62 ± 0.03 eV   barrier 3.69 ± 0.03 eV  (loss of methane)
* CC(=O)/N=C/N.C[Si](C)(C)C, ΔE = 0.59 ± 0.03 eV   barrier 3.82 ± 0.03 eV


# CC(C)COC#CCl
* C=C(C)C.O=C=CCl, ΔE = -0.73 ± 0.03 eV   barrier 1.49 ± 0.02 eV


# Cc1ccc(C2CC2)cc1
* C=C(C)c1ccc(C)cc1, ΔE = -0.40 ± 0.02 eV   barrier 3.10 ± 0.09 eV
* CC12C=CC(=CCC1)C=C2, ΔE = 2.35 ± 0.02 eV   barrier 4.01 ± 0.02 eV  ([1,5] shift of a group)


# CC(N)Oc1ccccc1
* CC=N.Oc1ccccc1, ΔE = 0.70 ± 0.03 eV   barrier 2.01 ± 0.03 eV
* CC=N.O=C1C=CC=CC1, ΔE = 1.51 ± 0.03 eV   barrier 2.03 ± 0.03 eV
* C=CN.O=C1C=CC=CC1, ΔE = 1.64 ± 0.03 eV   barrier 2.23 ± 0.03 eV
* C.N=COc1ccccc1, ΔE = 0.65 ± 0.03 eV   barrier 4.05 ± 0.09 eV  (loss of methane)